COCOCCO with 6 partners: lowest calculated barriers found (electronic energies, gas phase; reactants and products apart; closed-shell steps only; machine-learned potential)

- hydrogen cyanide → COCOCCOC=N (barrier 56 ± 1 kcal/mol, reaction energy -9 ± 1 kcal/mol)
- hydrogen fluoride → COCOCCF.O (barrier 66 ± 1 kcal/mol, reaction energy 2 ± 1 kcal/mol)
- trimethylamine → COCCN(C)C.OCCO (barrier 89 ± 1 kcal/mol, reaction energy -1 ± 1 kcal/mol)
- dimethylamine → CCNC.OCCOCO (barrier 106 ± 2 kcal/mol, reaction energy -10 ± 1 kcal/mol)
- ozone → COCOCC(O)OOO (barrier 24 ± 2 kcal/mol, reaction energy -48 ± 1 kcal/mol)
- water → COCO.OCCO (barrier 66 ± 1 kcal/mol, reaction energy 4 ± 1 kcal/mol)